Isomers, calculated energies in kJ/mol (electronic energies, gas phase; best shapes found)

CC[C@H]1CN=C(C)[C@@H]1[SiH3]  0
C=C1NC[C@H](CC)[C@H]1[SiH3]  33 ± 3
CC[C@H]1CN2C[C@H]2[C@@H]1[SiH3]  116 ± 3
CC[C-]1C[NH+]2CC2C1[SiH3]  393 ± 3

---

CC[C@](C)(N[SiH3])N[C@@H](C)SC  0
CC[C@](C)(N)N[C@](C)([SiH3])SC  60 ± 3
CC[C@](C)(N)[NH2+][C@](C)([SiH2-])SC  227 ± 3

---

C=C=CC=S  0
C=C1SC1=C  17 ± 2
S=C=C1CC1  32 ± 2
C=C1CC1=S  67 ± 1
C=CC1=CS1  72 ± 2

---

N/C(C=O)=C(\Br)C=S  0
NC1=C(Br)C(=S)C1O  37 ± 2
N/C(=C/O)C(Br)=C=S  104 ± 2
N/C(=C/[O-])C(Br)=C=[SH+]  212 ± 2
N=C(C=[OH+])/C(Br)=C/[S-]  219 ± 9

---

CC1CCB(c2ccco2)O1  0
CC1=[O+][BH-](c2ccco2)CC1  140 ± 3
CC1=[O+][BH-](C=C=CC=O)CC1  248 ± 3
CC1=[O+][BH-]2C(C1)C21C=CCO1  290 ± 3

---

N=C=CC(N)(F)C=N  0
N=CC(N)(F)C#CN  57 ± 2
N=C=C1[C@H](N)[C@@]1(N)F  93 ± 2

---

CCOC(=O)C1CP1O  0
CCOC1=CCOP1O  1 ± 3
CCO/C(=C\CO)P=O  134 ± 3
CCOC1OC/C1=P/O  195 ± 3
CCO[C@]12OC[C@H]1P2O  199 ± 3
CCOC1=P(O)=CCO1  222 ± 3
CCOC1(PO)C=CO1  223 ± 3

---

C=CC(C)(C#N)C(=O)Cl  0
C=CC(C)(Cl)C(=O)C#N  44 ± 3
C[C@]1(C#N)[C@H]2CO[C@]21Cl  156 ± 3

---

NC1=COC(=O)C1=O  0
N=C1OC=C(O)C1=O  40 ± 2
N=C1C(=O)C(=O)C1O  151 ± 2
N[C@]12O[C@H]1C(=O)C2=O  188 ± 2

---

COCC/C=C(/C)C#N  0
C=CC(OC)C(C)=C=N  125 ± 3
COC1CCN=C=C1C  178 ± 3